Calculated relative energies of isomers, kJ/mol (gas phase, no zero-point energy; best shapes found; ±3 kJ/mol)

CC1COC(=O)N1CO < CC(C=O)N(C=O)CO < CC1COC(OCO)=N1 < C=CCO/C(O)=N/CO
0, 84, 97, 147

C=CC(C)/C(Br)=N/C < C=N/C(=C/C)C(C)Br < C=NC1(Br)[C@H](C)[C@H]1C < C[C@H]1C(=NCBr)[C@@H]1C
0, 12, 43, 83

CS(=O)C1COC1=O < C[S+]1[CH-]COC(=O)O1 < C[S+](O)C1=C([O-])OC1 < [CH2-][S+](O)C1COC1=O < CS(=O)C1=C(O)OC1
0, 81, 94, 118, 129

C=C1B(SC2=NC2F)CC1=O < C=C1B(S[C]C(=N)F)CC1=O < C#C[B-]1([S+]2C(=N)C2F)CC1=O < C#C[B-]1(SC2=[NH+]C2F)CC1=O
0, 134, 235, 238

CC#CC(=O)C/C=N\CC < CC#CC(O)/C=C\N=C\C < CC#CC1C=CN(CC)O1 < CC#CC1C[C]N(CC)O1 < C=C=C1[C@@H]2CN(CC)O[C@H]12
0, 28, 158, 223, 244

C=C/C(=C/C)CC#N < CC1CC=C1CC#N < C[C@H]1CC=C1[C@@H]1C=N1
0, 37, 213